Lowest calculated barriers found (gas phase, electronic energies; relative to the pair in contact; products in contact; ±0.6 kcal/mol)

**F.N#C[CH-]C(F)(F)F**

| product | barrier (kcal/mol) | reaction energy (kcal/mol) | kind |
|---|---|---|---|
| F.N#CC=C(F)F.[F-] | 11.0 | 4.2 | loss of fluoride |
| FCC(F)(F)F.[C-]#N | 51.7 | 29.7 |  |
| F[C-](F)F.N#CCF | 62.6 | 53.9 |  |
| N#CC(F)(F)CF.[F-] | 103.2 | 34.9 |  |

**C=CC=O.C=[N+]([O-])[O-]**

| product | barrier (kcal/mol) | reaction energy (kcal/mol) | kind |
|---|---|---|---|
| C=CC([O-])C[N+](=O)[O-] | 6.9 | 1.6 | addition |
| O=[N+]([O-])CC/C=C\[O-] | 7.6 | -15.7 | addition |
| O=CC1CON([O-])C1 | 20.5 | -6.2 | [3+2] cycloaddition |
| C=C=C[O-].C[N+](=O)[O-] | 29.3 | 24.2 | hydrogen transfer between molecules |

**CC(=[OH+])CCN.O**

| product | barrier (kcal/mol) | reaction energy (kcal/mol) | kind |
|---|---|---|---|
| CC(O)(CN)C[OH2+] | 49.0 | 29.4 |  |
| CC(O)(O)CC[NH3+] | 69.8 | -16.5 |  |